Lowest calculated barriers found (electronic energies, gas phase; products apart)

C=C=N[C@@H](C)[C@@H](C)N1OP1
→ C=C=N[C@@H](C)[C@@H](C)/N=[PH+]\[O-]: barrier 25.0 ± 2.1 kcal/mol, ΔE -52.6 ± 0.7 kcal/mol

C=C(C)N(C)C(C)=S
→ CC1=[N+](C)C(C)([S-])C1: barrier 50.3 ± 0.6 kcal/mol, ΔE 25.6 ± 0.6 kcal/mol
→ C=C(C)N(C)C(=C)S: barrier 58.5 ± 0.6 kcal/mol, ΔE 16.7 ± 0.6 kcal/mol
→ C/N=C(\C)S.C=C=C: barrier 69.1 ± 0.6 kcal/mol, ΔE 44.7 ± 0.6 kcal/mol
→ C=C1CSC(C)N1C: barrier 71.4 ± 0.7 kcal/mol, ΔE -0.8 ± 0.6 kcal/mol
→ C=C1SC(C)(C)N1C: barrier 79.2 ± 0.7 kcal/mol, ΔE 9.2 ± 0.6 kcal/mol
→ C=C=S.CN=C(C)C: barrier 79.9 ± 0.6 kcal/mol, ΔE 33.3 ± 0.6 kcal/mol
→ CC/C(C)=N\C(C)=S: barrier 81.4 ± 2.1 kcal/mol, ΔE -5.7 ± 0.6 kcal/mol
→ C=C1SCC(C)N1C: barrier 87.2 ± 0.6 kcal/mol, ΔE -3.4 ± 0.6 kcal/mol

C[S+](C(N)C=N)[B-]12NN1C2(Cl)Br
→ CSC(N)C=N.N=B/N=C(/Cl)Br: barrier 24.7 ± 0.8 kcal/mol, ΔE -49.7 ± 0.9 kcal/mol
→ C[S+](/C(N)=C\N)[B-]12NN1C2(Cl)Br: barrier 96.2 ± 0.8 kcal/mol, ΔE -2.8 ± 0.8 kcal/mol